Lowest calculated barriers found (gas phase, no zero-point energy; products apart; closed-shell steps only)

{
 "reactant": "CC(=O)NN1C=CCC1",
 "reactions_kcal_mol": [
  {
   "product": "CC(=N)OC1C=NCC1",
   "reaction_energy": -12.6,
   "barrier": 40.8,
   "error": 0.7,
   "type": "[3,3] sigmatropic shift"
  },
  {
   "product": "C/C(O)=N\\N1C=CCC1",
   "reaction_energy": 8.0,
   "barrier": 40.8,
   "error": 0.6,
   "type": "[1,3] hydrogen shift"
  },
  {
   "product": "C1=CN=CC1.CC(=N)O",
   "reaction_energy": -1.6,
   "barrier": 49.6,
   "error": 0.6
  },
  {
   "product": "C1=CCN=C1.CC(N)=O",
   "reaction_energy": -14.0,
   "barrier": 54.2,
   "error": 0.7
  },
  {
   "product": "C=C(O)NN1C=CCC1",
   "reaction_energy": 20.6,
   "barrier": 67.5,
   "error": 0.6,
   "type": "[1,3] hydrogen shift"
  },
  {
   "product": "C/C([O-])=N/[N+]1=CCCC1",
   "reaction_energy": 1.4,
   "barrier": 68.0,
   "error": 0.6,
   "type": "[1,4] hydrogen shift"
  },
  {
   "product": "C=C1NN2CCC(C2)O1",
   "reaction_energy": 18.7,
   "barrier": 77.2,
   "error": 0.7
  },
  {
   "product": "C.O=C=NN1C=CCC1",
   "reaction_energy": 21.9,
   "barrier": 82.5,
   "error": 0.6,
   "type": "loss of methane"
  }
 ]
}

* * *

{
 "reactant": "CC(=C/Cl)/C(C=O)=C/N=O",
 "reactions_kcal_mol": [
  {
   "product": "C/C(=C/Cl)C(=C=O)/C=N\\O",
   "reaction_energy": -19.3,
   "barrier": 22.8,
   "error": 0.7,
   "type": "[1,5] hydrogen shift"
  },
  {
   "product": "CC1=C(C=O)[C@@H](N=O)[C@H]1Cl",
   "reaction_energy": 5.7,
   "barrier": 43.9,
   "error": 2.1,
   "type": "ring closure (ring of 4)"
  }
 ]
}